Easiest reactions found, calculated (gas phase, electronic energies)

From COCN(C#[NH+])CC(=O)O

| product | barrier (eV) | reaction energy (eV) | kind |
|---|---|---|---|
| COC(=N)N1COC(=[OH+])C1 | 1.12 ± 0.03 | -0.26 ± 0.03 |  |
| COC[N+]1=CC(O)OC1=N | 1.87 ± 0.03 | 0.12 ± 0.03 |  |
| C=[O+]C[NH+]([C-]=N)CC(=O)O | 3.38 ± 0.09 | 3.20 ± 0.09 | [1,4] hydrogen shift |